Computed reactions and their energies (gas phase, electronic energies; reactants and products apart; closed-shell steps only)

reaction, reaction energy (eV)
C=C(CN)C(N)(Cl)CC -> C=C(CN)C(=N)CC.Cl | 0.58 ± 0.03
C=C(CN)C(N)(Cl)CC -> CCC(=N)C(C)(Cl)CN | -0.16 ± 0.03
C=C(CN)C(N)(Cl)CC -> C=C(CN)C(C)(N)CCl | 0.23 ± 0.03
C=C(CN)C(N)(Cl)CC -> C/C(CN)=C(\N)Cl.C=C | 1.21 ± 0.03
C=C(CN)C(N)(Cl)CC -> C=C(CN)/C(Cl)=C/C.N | 0.75 ± 0.03
C=C(CN)C(N)(Cl)CC -> C[C@]1(CN)CC[C@@]1(N)Cl | 0.01 ± 0.03
O=NNCCO.S=C1OC2CP12 -> O=NNCCOP1CC1OC=S | -0.94 ± 0.04
C[C@H]1C2=C1[C@H](N)CCO2 -> C/C=C1\[C]OCCC1N | -0.13 ± 0.03
C[C@H]1C2=C1[C@H](N)CCO2 -> C=C.CC1C(=O)/C1=C/N | 0.11 ± 0.03
C[C@H]1C2=C1[C@H](N)CCO2 -> CC1C2=C1OCC=C2.N | 0.62 ± 0.03
C[C@H]1C2=C1[C@H](N)CCO2 -> CC1C=C1OCCC=N | 0.20 ± 0.03
C/C=C(\N=O)OC=O -> C=C/C(=N\O)OC=O | -0.58 ± 0.02
C/C=C(\N=O)OC=O -> CCC(=O)N=O.[C-]#[O+] | 0.02 ± 0.09
C/C=C(\N=O)OC=O -> O=COC1=NOCC1 | -0.90 ± 0.02
C/C=C(\N=O)OC=O -> CC#CN=O.O=CO | 1.54 ± 0.02
C[C@H]1COC2=C[C@@H]21 -> CC1C=C[C]OC1 | -0.77 ± 0.01
C[C@H]1COC2=C[C@@H]21 -> C=CC.O=C1C=C1 | -0.39 ± 0.01
C[C@H]1COC2=C[C@@H]21 -> C=C1C=C(C)CO1 | -2.95 ± 0.01
O=CC(=S)N=O.OC1CNCN1 -> O=C/C(=N/O)SOC1CNCN1 | -1.27 ± 0.09
O=CC(=S)N=O.OC1CNCN1 -> O=N/C(=C/O)SOC1CNCN1 | -0.77 ± 0.09
C=C=CC(C)=S.[C-]#[N+]C/C=C/S -> C=C1/C(=N/C/C=C/S)C1C(C)=S | -0.25 ± 0.04
C/N=C(\C)C#CC=O -> CNC(C)=C=C=C=O | 0.28 ± 0.03
C/N=C(\C)C#CC=O -> C/N=C1\CC1=C=CO | 1.53 ± 0.02
C/N=C(\C)C#CC=O -> C#C/C(C)=N/C.[C-]#[O+] | -0.02 ± 0.02
CN1[C@H](C=S)[C@]1(C)N -> CC(=[NH2+])N(C)/C=C/[S-] | -0.12 ± 0.02
CN1[C@H](C=S)[C@]1(C)N -> C=NC(C)(N)/C=C/S | -0.48 ± 0.03
CN1[C@H](C=S)[C@]1(C)N -> CN1[C@@H]2[C@@H](S)N[C@@]21C | 0.56 ± 0.03
CN1[C@H](C=S)[C@]1(C)N -> C=C(N)C(C=S)NC | -0.41 ± 0.03
O=C(O)/C=C\C(F)F -> C=CC(F)F.O=C=O | -0.25 ± 0.02
O=C(O)/C=C\C(F)F -> O.O=C=CC=C(F)F | 1.66 ± 0.02
C/N=N/C#CN(CN)CCl -> C/N=N/C=C=NCCl.C=N | 0.24 ± 0.03
CC(C)=C=N/N=C/P -> CC(C)=C=NNC=P | -0.01 ± 0.02